Lowest calculated barriers found (gas phase, no zero-point energy; reactants and products apart; closed-shell steps only)

reaction, barrier, reaction energy (kcal/mol)
C/C=C1/CCS1.S=C=C=CCl>>C=CC1(SC=C=CCl)CCS1,24.8 ± 0.8,-15.2 ± 0.8
C#CCCC(C)(OC)OC>>C#CCCC(=C)OC.CO,76.0 ± 0.4,20.1 ± 0.4
C#CCCC(C)(OC)OC>>C.C#CCC(C)C(=O)OC,99.4 ± 0.4,-17.0 ± 0.4
C#CCCC(C)(OC)OC>>C=C1CC1C(C)(OC)OC,109.3 ± 0.4,5.4 ± 0.4
O=[N+]([O-])c1ccc(CCCl)cc1.[CH2-][S+](C)C>>C=O.CSC.O=Nc1ccc(CCCl)cc1,30.1 ± 1.1,-37.7 ± 1.1
C[C@]1(Cl)CN=C1[C@H](N)S>>C[C@]1(Cl)CN=C1[C@H]([NH3+])[S-],28.0 ± 0.6,16.8 ± 0.7
C[C@]1(Cl)CN=C1[C@H](N)S>>C=N/C(=C(\C)Cl)C(N)S,36.1 ± 0.6,0.9 ± 0.6
C[C@]1(Cl)CN=C1[C@H](N)S>>CC1(Cl)CN=C1C=N.S,44.3 ± 0.6,17.4 ± 0.6
C[C@]1(Cl)CN=C1[C@H](N)S>>C=C(C)Cl.N#CC(N)S,61.5 ± 2.1,4.5 ± 0.6
C=CC(=O)S.CC#CC(C)C>>CC(C)=C=C(C)CCC(=O)S,26.2 ± 0.8,-28.2 ± 0.8
C=CC(=O)S.CC#CC(C)C>>C=CC(=S)O/C(C)=C/C(C)C,27.2 ± 0.8,-23.3 ± 0.8
C/C=C/CC#N.COP(C)NO>>COP(C)NOC(C)CCC#N,47.0 ± 0.8,-18.9 ± 0.8
CC1C(=O)OC1=S>>CC=C=O.O=C=S,28.4 ± 0.5,-1.0 ± 0.5
CC1C(=O)OC1=S>>CC=C=S.O=C=O,35.1 ± 0.5,-4.1 ± 0.5
COCC1CCN(C)CN1>>C=NC(CCNC)COC,62.1 ± 0.7,19.2 ± 0.7
COCC1CCN(C)CN1>>C=C1CCN(C)CN1.CO,74.1 ± 0.7,14.6 ± 0.7
COCC1CCN(C)CN1>>C=CC(COC)NCNC,82.0 ± 0.7,22.3 ± 0.7
COCC1CCN(C)CN1>>CN1CCC=NC1.COC,112.2 ± 0.7,22.1 ± 0.7
COCC1CCN(C)CN1>>CCN(C)C/N=C\COC,117.0 ± 0.7,22.2 ± 0.7
CC1CC(O)=CNN1C>>C[C@H]1C[C@](O)(C=N)N1C,42.4 ± 2.1,-10.9 ± 0.6
CC1CC(O)=CNN1C>>CC1C=C(O)[CH-][NH2+]N1C,55.1 ± 0.7,45.6 ± 0.6
CC1CC(O)=CNN1C>>CC1CC(=O)CNN1C,61.5 ± 0.6,-11.9 ± 0.6
C[BH-]1[NH2+]C(C)C1OCO>>C/C=C/OCO.CBN,35.0 ± 0.7,-8.2 ± 0.6
C[BH-]1[NH2+]C(C)C1OCO>>C=O.C[BH-]1[NH2+]C(C)C1O,46.9 ± 0.6,16.3 ± 0.6
C[BH-]1[NH2+]C(C)C1OCO>>C[BH-]1C=C(C)[NH2+]1.OCO,69.1 ± 0.6,15.4 ± 0.6
C/C=N/CC(F)Br>>Br.C/C=N/C=C\F,57.7 ± 0.5,20.3 ± 0.6
C/C=N/CC(F)Br>>C/C=N/C=C/Br.F,67.0 ± 0.5,11.6 ± 0.5
C/C=N/CC(F)Br>>C/C=N/C=C\Br.F,68.7 ± 0.5,12.2 ± 0.5
C/C=N/CC(F)Br>>C=CNCC(F)Br,69.0 ± 0.5,5.0 ± 0.5
C/C=N/CC(F)Br>>C/C=N/C(Br)CF,70.8 ± 0.5,-1.1 ± 0.5
C/C=N/CC(F)Br>>C[C@H](F)N1C[C@@H]1Br,79.3 ± 0.5,12.1 ± 0.5
O=C(S[SiH3])[C@H]1SC[C@H]2N[C@@H]21>>O=C(S[SiH3])C1[CH-][NH+]=CCS1,8.9 ± 0.7,-35.9 ± 0.7